Easiest reactions found, calculated (gas phase, electronic energies; reactants and products apart; closed-shell steps only)

N#C/C=C/c1ccncc1.O=[O+][O-]

| product | barrier (kJ/mol) | reaction energy (kJ/mol) | kind |
|---|---|---|---|
| N#C[C@@H]1OOO[C@H]1c1ccncc1 | 24 ± 4 | -194 ± 4 | [3+2] cycloaddition |
| N#C/C=C(\OOO)c1ccncc1 | 144 ± 9 | -180 ± 4 | addition |
| N#C/C(=C/c1ccncc1)OOO | 146 ± 9 | -171 ± 4 | addition |

---

C=CC(=C)C.N#C/C=C/C1CC1

| product | barrier (kJ/mol) | reaction energy (kJ/mol) | kind |
|---|---|---|---|
| CC1=CC[C@@H](C2CC2)[C@H](C#N)C1 | 105 ± 4 | -176 ± 4 | [4+2] cycloaddition |
| C=C(C)C(C)N=C=C=CC1CC1 | 219 ± 4 | 90 ± 4 | addition |

---

C=[N+](C)[O-].COC/C=C/C#N

| product | barrier (kJ/mol) | reaction energy (kJ/mol) | kind |
|---|---|---|---|
| COC/C=C/C1=NCN(C)O1 | 72 ± 3 | -101 ± 3 | [3+2] cycloaddition |
| COC/C=C(/C#N)CN(C)O | 133 ± 3 | -80 ± 3 | addition |
| C=NC.COC[C@@H]1O[C@H]1C#N | 219 ± 9 | -55 ± 3 |  |
| C#CCOC.CN(O)CC#N | 362 ± 3 | 89 ± 3 |  |

---

BC.N#C/C=C/c1ccncc1

| product | barrier (kJ/mol) | reaction energy (kJ/mol) | kind |
|---|---|---|---|
| CBC(C#N)Cc1ccncc1 | 0 ± 4 | -139 ± 4 | addition |
| CBC(C=C=N)c1ccncc1 | 219 ± 4 | -31 ± 4 | addition |
| BCC(C#N)/C=C1/C=CN=CC1 | 238 ± 4 | 44 ± 4 | addition |

---

Cc1ccccc1

| product | barrier (kJ/mol) | reaction energy (kJ/mol) | kind |
|---|---|---|---|
| C1=C[C@@H]2C[C@@H]2C=C1 | 367 ± 9 | 160 ± 1 |  |
| C=C1C=CC=CC1 | 397 ± 2 | 134 ± 1 |  |
| C=C1C=CCC=C1 | 413 ± 1 | 118 ± 1 | [1,5] hydrogen shift |
| C[C@]12[C@@H]3[C@H]1C=C[C@@H]32 | 422 ± 1 | 306 ± 1 |  |
| CC1=C[C@@H]2[C@@H]3[C@H]1[C@H]23 | 433 ± 1 | 308 ± 1 |  |
| CC1=C=CC=CC1 | 455 ± 1 | 317 ± 1 | [1,5] hydrogen shift |
| C=C=C/C=C\C=C | 645 ± 8 | 273 ± 1 |  |

---

C=CN(C)C.CC/C=C\C#N

| product | barrier (kJ/mol) | reaction energy (kJ/mol) | kind |
|---|---|---|---|
| C/C=C/[C@@H](C#N)[C@@H](C)N(C)C | 130 ± 3 | -71 ± 3 | addition |
| C/C=C\C(C#N)CCN(C)C | 178 ± 3 | -77 ± 3 | addition |
| CC[C@@H]1C=C=NC[C@H]1N(C)C | 205 ± 3 | 99 ± 3 | [4+2] cycloaddition |
| C=CN(C)CC(C=C=N)CC | 321 ± 9 | 10 ± 3 | addition |